Computed activation energies (gas phase, no zero-point energy; from a machine-learned potential, ±0.6 kcal/mol)

reactant: CCC([C:2](NN)=[CH2:1])[SH:3]
product: CC[C@H]1[C@:2](NN)([CH3:1])[S:3]1
bonds: broken S3–H4; formed C1–H4, C2–S3
barrier: 34.7 kcal/mol

reactant: CCC([C:2](NN)=[CH2:1])[SH:3]
product: CC[C@H]1[C@@:2](NN)([CH3:1])[S:3]1
bonds: broken S3–H4; formed C1–H4, C2–S3
barrier: 36.6 kcal/mol

reactant: C=[C:1](NN)[CH:2](CC)[SH:3]
product: C=[CH:1]NN.CC[CH:2]=[S:3]
bonds: broken C1–C2, S3–H4; formed C1–H4
barrier: 82.7 kcal/mol

reactant: C=C(NN)[CH:1]([SH:2])[CH2:3][CH3:4]
product: C=C(NN)[CH:1]([CH2:3][SH:2])[CH3:4]
bonds: broken C1–S2, C3–C4; formed C1–C4, S2–C3
barrier: 93.9 kcal/mol

reactant: C=[C:1]([NH:2]N)[CH:3](S)CC
product: C=[C:1]=[N:2]N.CC[CH2:3]S
bonds: broken C1–C3, N2–H4; formed C3–H4
barrier: 106.2 kcal/mol

reactant: O=[C:1]1C2=C=[CH:2][CH2:3][CH:4]1CN2
product: O=[C:1]=C(C#[CH:2])NC[CH:4]=[CH2:3]
bonds: broken C1–C4, C2–C3
barrier: 44.6 kcal/mol

reactant: O=C1C2=[C:1]=CCC1C[NH:2]2
product: O=C1C2=[N:2]CC1CC=[CH:1]2
bonds: broken N2–H3; formed C1–H3
barrier: 50.1 kcal/mol

reactant: O=C1C2C[CH:2]=C=[C:1]1[NH:4][CH2:3]2
product: O=C1C([CH:3]=[NH:4])C[CH2:2]C#[C:1]1
bonds: broken C1–N4, C3–H5; formed C2–H5
barrier: 57.0 kcal/mol

reactant: C1=[C:3]=C2NCC([C:2]2=[O:1])[CH2:4]1
product: C1=[CH:4][C@@H]2CNC3=[C:3]1[C@@:2]32[OH:1]
bonds: broken C4–H5; formed O1–H5, C2–C3
barrier: 65.9 kcal/mol